Isomers, calculated energies in kJ/mol (gas phase, electronic energies; best shapes found; ±1.8 kJ/mol)

FC1CCCN1 < CC/C(F)=N\C < C=NC(F)CC < C[C@@H]1[C@@H](F)N1C
0, 42, 59, 140

---

CCC(=C/CCl)/N=C/OCF < C=C/C(CC)=N\C(Cl)OCF < CCC1=CCN1C(Cl)OCF
0, 35, 92